Addition, calculated (gas phase, electronic energies; relative to separate molecules; closed-shell steps only)

barrier, reaction energy in kJ/mol
- N/C(=C\Cl)CS.N/N=C/O → N=N[C@H](O)[C@@H](Cl)[C@H](N)CS: 180 ± 3, -41 ± 3
- C=CC(=C)NO.CC1(S)C=CN1 → C/C=C(\CSC1(C)C=CN1)NO: 149 ± 4, -91 ± 4
- C=CC(=C)NO.CC1(S)C=CN1 → C=C(NO)[C@H](C)[C@@H]1C=N[C@]1(C)S: 157 ± 4, -130 ± 4
- NN1C=CCC1.SC1=NC12CO2 → NN1CC=C[C@H]1[C@]1(S)N[C@]12CO2: 139 ± 4, -113 ± 4
- NCCSCF.NOC1C=CC1 → NCCS[C@H](F)[C@H]1CC[C@H]1ON: 349 ± 4, -140 ± 4
- FC1=CCCO1.S=C1NC1=S → FC1(SC2=NC2=S)CCCO1: 31 ± 3, -138 ± 3
- CC(=S)SN=O.NC(O)(F)F → CC(S)(OC(N)(F)F)SN=O: 167 ± 3, -2 ± 3
- C=COCNO.NC(=S)C(=O)F → CC(OCNO)SC(=N)C(=O)F: 116 ± 4, -54 ± 4
- C1=CNCC1.C=C1C2=NC12Cl → C[C@]1([C@@H]2C=NCC2)C2=N[C@]21Cl: 119 ± 3, -173 ± 3
- C/C=N\NC=N.S=NC1COC1 → C/C=N\NC(N)SN=C1COC1: 39 ± 9, -141 ± 9